Calculated reactions, lowest barriers found (gas phase, electronic energies; reactants and products apart; ±0.8 kcal/mol)

{"reactant": "CC1C=C1[C]N.OP1C2CN21", "reactions_kcal_mol": [{"product": "CC1CC1=C=N.OP1C2CN21", "barrier": 5, "reaction_energy": -39}]}